Calculated barriers (gas phase, no zero-point energy; closed-shell steps only; machine-learned potential, ±2 kJ/mol)

{"reactant": "FC1=C=NNC1", "reactions_kj_mol": [{"product": "N#CC(F)C=N", "barrier": 86}, {"product": "C=C(F)[C]N=N", "barrier": 100, "type": "ring opening"}]}

{"reactant": "O=C(O)NOCBr", "reactions_kj_mol": [{"product": "NOCBr.O=C=O", "barrier": 179, "type": "loss of carbon dioxide"}, {"product": "N=C(O)O.O=CBr", "barrier": 205}, {"product": "OC(O)=NOCBr", "barrier": 209, "type": "[1,3] hydrogen shift"}, {"product": "O.O=C=NOCBr", "barrier": 242, "type": "loss of water"}, {"product": "OC1(Br)NOCO1", "barrier": 244}]}